Calculated reaction energies (gas phase, electronic energies; products apart; closed-shell steps only; machine-learned potential, ±0.02 eV)

From C/N=C\ON[C@@H](NC)[C@@H](C)Cl
* CNC(=N)C(C)Cl.CNC=O, energy change -2.38 eV

---

From C=C1N[C@@]2(O)C[C@@H]1O2
* C=C1[NH+]=C(O)CC1[O-], energy change 0.82 eV
* C=CC(=C)NC(=O)O, energy change -1.81 eV
* C=C(N)C1CC(=O)O1, energy change -1.24 eV

---

From CC1CB(N)N=C1Br
* C=C(C)C(Br)/N=B/N, energy change 1.39 eV
* CC1=C(Br)NB(N)C1, energy change -0.12 eV
* CC(C)/C(Br)=N\B=N, energy change 1.41 eV
* C=C/C(Br)=N\B(C)N, energy change 0.58 eV